Isomers, calculated energies in eV (electronic energies, gas phase; best shapes found; machine-learned potential)

O=C/C=C/C(F)F  0.00
O/C=C\C=C(F)F  0.39 ± 0.02
O/C=C/C=C(F)F  0.41 ± 0.02
OC=C=CC(F)F  1.01 ± 0.02
FC(F)C1C=CO1  1.09 ± 0.02

BCc1ccc(NC#N)[nH]1  0.00
BCC1C=CC(NC#N)=N1  0.45 ± 0.03
N#C/N=C1\C=CC2([BH2-]C2)[NH2+]1  1.41 ± 0.03
BCC1=[NH+]C(N=C=[N-])C=C1  1.72 ± 0.03
BCc1ccc(NC#[NH+])[n-]1  2.21 ± 0.03

O=C=CC=S  0.00
O=C1C=CS1  0.04 ± 0.02
O=CC=C=S  0.18 ± 0.02
O=C=C=CS  0.77 ± 0.02
OC#CC=S  1.55 ± 0.02
C#COC=S  1.86 ± 0.02

CCC1=C/C(=N/N)OC1  0.00
CC/C(=C\[C]N=N)CO  1.90 ± 0.03
CCC1(C=C=NN)CO1  2.03 ± 0.03
CCC(=C=C=NN)CO  2.04 ± 0.03
NNC#CC1(CO)CC1  2.52 ± 0.03
CCC1(CO)C#C[N-][NH2+]1  5.30 ± 0.09

C=Cc1oncc1C(C)F  0.00
C=C1C(=O)[C@@]1(C=N)[C@H](C)F  1.30 ± 0.03
C=C=C1ONC=C1C(C)F  2.00 ± 0.03

C=CC1=NC(C#N)=CCO1  0.00
C=CC(=O)/N=C(/C#N)C=C  0.26 ± 0.03
C=C=C1N=C(C#N)C(C)O1  0.99 ± 0.03
C=C=C(C#N)N1C(=O)C1C  1.99 ± 0.03